Hydrogen shift, calculated (gas phase, electronic energies; closed-shell steps only; from a machine-learned potential, ±3 kJ/mol)

(barrier, reaction energy; kJ/mol)
C[N+]1=CO[C@]2([BH2-]1)N[C@@H]2S → CN1B[C@]2(N[C@@H]2S)OC1: 223, -44
COC1=C(C(C)C)SBCO1 → COC1OC=[BH-][S+]=C1C(C)C: 245, +122
CC1(C)CBNC1Br → CC1(C)C[BH2-][NH+]=C1Br: 278, +127
C=C1OC=NSC1N → C=C1OCN=[S+][C-]1N: 197, +101
CCN1N[C@H](Cl)[C@]1(Cl)CC → CC[NH+]1N[C-](Cl)C1(Cl)CC: 338, +275
CC1NN(C)S1 → C[C-]1N[NH+](C)S1: 314, +274
C[C@H]1CO[C@@]1(C)OC=N → C[C-]1C[OH+]C1(C)OC=N: 391, +373
CCNC1=CNNC(C)C1 → CCNC1=C[NH2+]NC(C)[CH-]1: 242, +201
C=C1C=CNC1 → C=C1[CH-][NH+]=CC1: 270, +120
C[C@H]1C(=S)N(C)[C@H](C)[C@@H]1N → CC1=C([S-])[NH+](C)C(C)C1N: 336, +121